Isomers, calculated energies in kJ/mol (gas phase, no zero-point energy; best shapes found; from a machine-learned potential, ±3 kJ/mol)

C=CC/C(C#CC)=N/N < C=CCC(=C=CC)N=N < C=CCC(C)=C=C=NN
0, 43, 65